Loss of ammonia: 6 computed examples (electronic energies, gas phase; products apart; closed-shell steps only; machine-learned potential, ±0.02 eV)

(barrier, reaction energy; eV)
- CC#CC(=N)N → CC#CC#N.N: 2.88, 0.41
- CC(C)(N)N(N)C[SiH3] → CC(C)(N)/N=C\[SiH3].N: 2.81, -0.47
- NC(O)C/C=C(\CO)CC=O → N.O=CC/C=C(\CO)CC=O: 1.64, 0.61
- CC(CF)C(N)=O → CC(=C=O)CF.N: 3.42, 1.69
- CC(C)(N)N(N)C[SiH3] → C=C(C)N(N)C[SiH3].N: 3.35, 0.81
- Cc1cc(C(N)N)c[nH]1 → Cc1cc(C=N)c[nH]1.N: 2.51, 0.38